Computed reactions and their energies (gas phase, electronic energies; products apart; closed-shell steps only; machine-learned potential, ±0.6 kcal/mol)

reactant: C/N=C(\C)C(C)NCF
product: C=NC(C)/C(C)=N/C.F
reaction energy: +14 kcal/mol


reactant: CO[C@@](C)(F)[C@H](C)[C@H](C)O
product: CO/C(C)=C(/C)C(C)O.F
reaction energy: +23 kcal/mol

reactant: CO[C@@](C)(F)[C@H](C)[C@H](C)O
product: C/C=C(/C)C(C)(F)OC.O
reaction energy: +15 kcal/mol

reactant: CO[C@@](C)(F)[C@H](C)[C@H](C)O
product: C=C(F)[C@H](C)[C@H](C)O.CO
reaction energy: +27 kcal/mol

reactant: CO[C@@](C)(F)[C@H](C)[C@H](C)O
product: CC=O.CCC(C)(F)OC
reaction energy: +15 kcal/mol

reactant: CO[C@@](C)(F)[C@H](C)[C@H](C)O
product: C.CO[C@@](C)(F)[C@H](C)C=O
reaction energy: +13 kcal/mol

reactant: CO[C@@](C)(F)[C@H](C)[C@H](C)O
product: CO[C@H](C)[C@@](C)(F)[C@H](C)O
reaction energy: +7 kcal/mol


reactant: C=C=C(C)N1CCO1
product: C=C=C(C)N=C.C=O
reaction energy: -23 kcal/mol


reactant: CC(O)CC(N)(F)F
product: CC(O)CC(=N)F.F
reaction energy: +18 kcal/mol

reactant: CC(O)CC(N)(F)F
product: C/C=C/C(N)(F)F.O
reaction energy: +18 kcal/mol

reactant: CC(O)CC(N)(F)F
product: C=CCC(N)(F)F.O
reaction energy: +18 kcal/mol

reactant: CC(O)CC(N)(F)F
product: CC(N)(F)F.CC=O
reaction energy: +15 kcal/mol

reactant: CC(O)CC(N)(F)F
product: C.NC(F)(F)CC=O
reaction energy: +16 kcal/mol


reactant: CC(=O)/C=C(\[O-])Cc1ccc(C(F)(F)F)cc1
product: CC(=O)[C@@H]1C(=O)CC2=C[C@@H]1C(C(F)(F)F)=C[CH-]2
reaction energy: +69 kcal/mol


reactant: CC1=CCCC(N)C1=C=O
product: C/C(C=C=O)=C/CCC=N
reaction energy: +18 kcal/mol

reactant: CC1=CCCC(N)C1=C=O
product: CC1=CCC[C@@H]2N[C@]12C=O
reaction energy: +11 kcal/mol

reactant: CC1=CCCC(N)C1=C=O
product: CC1=CCC[C@@H]2NC(=O)[C@@H]12
reaction energy: +6 kcal/mol

reactant: CC1=CCCC(N)C1=C=O
product: CC1=CCC=CC1=C=O.N
reaction energy: +12 kcal/mol

reactant: CC1=CCCC(N)C1=C=O
product: C[C@@]12CCC[C@@H](N1)C2=C=O
reaction energy: +22 kcal/mol

reactant: CC1=CCCC(N)C1=C=O
product: CC/C=C(/C)C(=C=O)C=N
reaction energy: +16 kcal/mol


reactant: COC/[O+]=C(/C)C1=CCC1
product: C=CC(=C)/C(C)=[O+]\COC
reaction energy: +1 kcal/mol

reactant: COC/[O+]=C(/C)C1=CCC1
product: C/[O+]=C\OC(C)=C1CCC1
reaction energy: -5 kcal/mol


reactant: C=C(OC)C(C)(N)O
product: C=C(OC)C(C)=O.N
reaction energy: +8 kcal/mol

reactant: C=C(OC)C(C)(N)O
product: C=C(OC)C(C)=N.O
reaction energy: +13 kcal/mol

reactant: C=C(OC)C(C)(N)O
product: C.C=C(OC)C(N)=O
reaction energy: -5 kcal/mol

reactant: C=C(OC)C(C)(N)O
product: C=C(O)C(C)(N)OC
reaction energy: +2 kcal/mol

reactant: C=C(OC)C(C)(N)O
product: C.C=C(OC)C(=N)O
reaction energy: +11 kcal/mol